Computed reactant, transition state and product (electronic energies, gas phase; from a machine-learned potential, ±1.2 kcal/mol)

SC[C-]1C2O[S+]12 → O=CC(=S)CS

Start (Å)
S 0.18 -0.91 -2.03
C -0.71 0.27 -0.99
C -0.10 0.39 0.36
C 1.00 -0.07 0.98
O 0.89 0.48 2.25
S -0.57 1.24 1.82
H -0.11 -1.99 -1.31
H -1.76 -0.02 -0.92
H -0.67 1.21 -1.52
H 1.85 -0.68 0.73

Saddle point (Å), 24 kcal/mol above the start
S -0.03 -1.18 -1.88
C -0.67 0.26 -0.98
C -0.07 0.43 0.36
C 1.13 0.07 0.93
O 1.03 0.18 2.23
S -0.82 1.13 1.74
H -0.45 -2.09 -1.00
H -1.76 0.21 -0.89
H -0.45 1.11 -1.63
H 2.08 -0.20 0.48

Product (Å), -24 kcal/mol from the start
S -0.21 -1.45 -1.43
C -0.55 0.26 -0.93
C -0.22 0.42 0.52
C 1.24 0.22 0.85
O 1.66 0.03 1.96
S -1.32 0.74 1.67
H -1.09 -2.01 -0.59
H -1.57 0.54 -1.14
H 0.12 0.87 -1.54
H 1.92 0.29 -0.02

Changing bonds at start, saddle and product (Å; atoms numbered as listed): C4-S6 2.21, 2.36, 2.74; O5-S6 1.70, 2.13, 3.08